Calculated reactions, lowest barriers found (gas phase, electronic energies; reactants and products apart; closed-shell steps only)

product, reaction energy, barrier (kcal/mol)

Reactions of Br.FCBr
BrCBr.F	-6.0 ± 0.3	50.5 ± 0.3

Reactions of Br.O=C(O)CCF
OC(O)(Br)CCF	5.7 ± 0.6	21.6 ± 0.5
O.O=C(Br)CCF	8.6 ± 0.5	28.3 ± 0.5
F.O=C(O)CCBr	-8.3 ± 0.5	48.5 ± 0.5

Reactions of Cc1ccc(CF)cc1.Cl
C[C@@]1(Cl)C=C[C@@H](CF)C=C1	15.2 ± 0.7	44.4 ± 0.8
CC1(Cl)C=CC(CF)=CC1	13.5 ± 0.7	45.4 ± 0.7
CC1=CC=C(CF)C(Cl)C1	11.2 ± 0.7	45.4 ± 0.7
C[C@@H]1C=C[C@](Cl)(CF)C=C1	17.1 ± 0.7	45.5 ± 0.8
CC1=CC=C(CF)CC1Cl	11.7 ± 0.7	46.2 ± 0.7
CC1=CCC(Cl)(CF)C=C1	13.2 ± 0.7	47.5 ± 0.7
C[C@H]1C=CC(CF)=C[C@@H]1Cl	15.5 ± 0.7	49.3 ± 0.7

Reactions of Cl.FC[SiH3]
FC[SiH2]Cl.[H][H]	-19.3 ± 0.3	33.6 ± 0.3
F.[SiH3]CCl	-10.4 ± 0.3	50.6 ± 0.3

Reactions of CF.Cl
CCl.F	-7.3 ± 0.2	56.8 ± 0.3
FCCl.[H][H]	18.0 ± 0.2	98.7 ± 0.3

Reactions of C#CCCF.Cl
C=C(Cl)CCF	-31.0 ± 0.4	39.3 ± 0.4
FCC/C=C/Cl	-28.9 ± 0.4	47.5 ± 0.4

Reactions of Cl.N#CCCF
N=C(Cl)CCF	-4.2 ± 0.4	35.6 ± 0.4

Reactions of Cl.N#Cc1ccc(CF)cc1
N=C(Cl)c1ccc(CF)cc1	-4.7 ± 0.8	35.8 ± 0.8
N#CC1=CCC(Cl)(CF)C=C1	14.2 ± 0.8	50.7 ± 0.8
N#CC1=CC=C(CF)CC1Cl	13.7 ± 0.8	53.0 ± 0.8
N#CC1=C[C@H](Cl)[C@@H](CF)C=C1	15.8 ± 0.8	55.5 ± 0.8

Reactions of CCCF.Cl
CCCCl.F	-6.0 ± 0.3	50.1 ± 0.4
CC.FCCl	7.7 ± 0.4	85.5 ± 0.4
CCCl.CF	7.7 ± 0.3	85.7 ± 0.4
C.FCCCl	4.2 ± 0.3	87.7 ± 0.3

Reactions of Cl.O=C(O)CCF
OC(O)(Cl)CCF	3.5 ± 0.5	24.6 ± 0.5
O.O=C(Cl)CCF	9.7 ± 0.5	31.4 ± 0.5
F.O=C(O)CCCl	-6.0 ± 0.5	52.4 ± 0.5

Reactions of Cl.FCS
FCCl.S	3.1 ± 0.3	61.3 ± 0.3

Reactions of Cl.OCF
F.OCCl	-3.7 ± 0.3	34.9 ± 0.3
FCCl.O	-1.0 ± 0.3	56.9 ± 0.3
Cl.O[C]F.[H][H]	58.4 ± 0.3	73.0 ± 0.3